Computed reactions, easiest found (gas phase, electronic energies; products apart, ions in contact)

CCC(=C=CF)CN
→ C=N.CCC#CCF: energy change 21.6 ± 0.6 kcal/mol, activation energy 50.5 ± 0.6 kcal/mol
→ C=C.NCC#CCF: energy change 28.6 ± 0.6 kcal/mol, activation energy 57.9 ± 0.6 kcal/mol
→ CCC1(/C=C\F)CN1: energy change -3.7 ± 0.6 kcal/mol, activation energy 60.9 ± 0.6 kcal/mol
→ C#C/C(=C\N)CC.F: energy change -0.3 ± 0.6 kcal/mol, activation energy 65.0 ± 0.6 kcal/mol
→ CCC1=CC(F)NC1: energy change -35.8 ± 0.6 kcal/mol, activation energy 69.4 ± 0.6 kcal/mol
→ C#C/C(=C/C)CN.F: energy change 7.9 ± 0.6 kcal/mol, activation energy 69.5 ± 0.6 kcal/mol

* * *

O=C(O)C(=O)OF
→ O=C=O.O=C=[OH+].[F-]: energy change 13.8 ± 2.1 kcal/mol, activation energy 24.4 ± 2.1 kcal/mol
→ O=C=O.[F-].[O+]#CO: energy change -7.8 ± 0.5 kcal/mol, activation energy 26.0 ± 0.5 kcal/mol

* * *

C=C=N/N=C/SCN=O
→ C=C=N/N=C/S/C=N\O: energy change -16.5 ± 0.6 kcal/mol, activation energy 26.1 ± 0.6 kcal/mol
→ CC#N.N#CSCN=O: energy change -38.3 ± 0.6 kcal/mol, activation energy 27.2 ± 0.7 kcal/mol
→ C=C=N/N=C/S/C=N/O: energy change -13.1 ± 0.6 kcal/mol, activation energy 59.6 ± 0.6 kcal/mol

* * *

C=CN(OC)C(=C)CO
→ C=C(CO)/N=C/C.C=O: energy change -27.1 ± 0.6 kcal/mol, activation energy 29.8 ± 0.7 kcal/mol
→ C=C/N=C(/C)CO.C=O: energy change -24.4 ± 0.7 kcal/mol, activation energy 31.9 ± 0.6 kcal/mol
→ C=C/N=C(\C)CO.C=O: energy change -29.9 ± 0.6 kcal/mol, activation energy 34.9 ± 0.7 kcal/mol
→ C=C1COC(C)N1OC: energy change -13.8 ± 0.6 kcal/mol, activation energy 49.7 ± 0.6 kcal/mol
→ C#CCO.C/C=N/OC: energy change 24.4 ± 0.6 kcal/mol, activation energy 62.2 ± 0.6 kcal/mol
→ C#C.CO/N=C(/C)CO: energy change 22.4 ± 0.6 kcal/mol, activation energy 66.9 ± 0.6 kcal/mol

* * *

C/N=N/C1(C)CCCS1
→ CN/N=C(/C)CCC=S: energy change 17.6 ± 0.7 kcal/mol, activation energy 38.2 ± 0.7 kcal/mol
→ C=N/N=C(/C)CCCS: energy change 10.3 ± 0.7 kcal/mol, activation energy 55.9 ± 2.1 kcal/mol
→ C=NNC1(C)CCCS1: energy change 0.7 ± 0.6 kcal/mol, activation energy 67.7 ± 0.6 kcal/mol
→ C=CCC(C)(S)/N=N/C: energy change 19.7 ± 0.7 kcal/mol, activation energy 81.1 ± 2.1 kcal/mol
→ CC1=NN(C)CCCS1: energy change 4.0 ± 0.6 kcal/mol, activation energy 84.0 ± 0.6 kcal/mol

* * *

CC(S)SN(C)CC=O
→ C[C@@H]1S[C@@H](O)CN(C)S1: energy change -12.3 ± 0.6 kcal/mol, activation energy 42.7 ± 0.6 kcal/mol
→ CC([S-])[SH+]N(C)CC=O: energy change 39.5 ± 0.6 kcal/mol, activation energy 44.5 ± 0.7 kcal/mol
→ CC(S)SN(C)/C=C/O: energy change 8.2 ± 0.6 kcal/mol, activation energy 69.2 ± 0.6 kcal/mol
→ CN(CC=O)SCCS: energy change 3.5 ± 0.6 kcal/mol, activation energy 94.1 ± 0.6 kcal/mol

* * *

PC(Cl)N=C=C=NOCCl
→ N#C/C=N/C(P)Cl.O=CCl: energy change -69.8 ± 0.7 kcal/mol, activation energy 8.8 ± 0.7 kcal/mol

* * *

FCc1cc[nH]c1
→ FCC1=CCN=C1: energy change 15.4 ± 0.5 kcal/mol, activation energy 50.1 ± 0.5 kcal/mol
→ FCC1=CC=NC1: energy change 15.1 ± 0.5 kcal/mol, activation energy 50.3 ± 0.5 kcal/mol